Isomers, calculated energies in kcal/mol (gas phase, electronic energies; best shapes found; from a machine-learned potential, ±0.7 kcal/mol)

isomer,energy
C=C[C@]12N=C(O)N[C@H]1[C@@H]2C,0.0
C=C[C@@]1(N=C=O)[C@@H](C)[C@@H]1N,3.2
C=C/C(=N/C=O)C(C)C=N,5.2
C=C/C(=N\C=O)C(N)C=C,11.5
C[C@@H]1/C(=C\COC#N)[C@H]1N,36.5